Substituent effects on [R]CS(=O)(=O)Cl with cyanide (substitution at oxygen), computed (gas phase, no zero-point energy; relative to the pair in contact; products in contact; lowest routes found; from a machine-learned potential, ±0.7 kcal/mol)

R = methyl: CCS(=O)(=O)Cl.[C-]#N → CCS(=O)Cl.N#C[O-]

| R | barrier (kcal/mol) | reaction energy (kcal/mol) |
|---|---|---|
| 4-pyridyl | 35 | -25 |
| H | 36 | -24 |
| cyclobutyl | 40 | -19 |
| acetoxy | 36 | -23 |
| carbamoyl | 45 | -22 |
| dimethylphosphino | 42 | -22 |
| isopropyl | 38 | -23 |
| methylthio | 34 | -28 |
| fluoromethyl | 41 | -22 |
| formyl | 35 | -25 |
| methyl | 39 | -20 |